Calculated reactions, lowest barriers found (gas phase, electronic energies; relative to separate molecules; closed-shell steps only)

Start: C1[C@H]2P[C@@H]12.CCOC(C)=N

| product | barrier (kcal/mol) | reaction energy (kcal/mol) | kind |
|---|---|---|---|
| CCO[C@](C)(N)P1[C@H]2C[C@H]21 | 43.0 ± 0.8 | -3.0 ± 0.7 | addition |
| CCO/C(C)=N\PC1CC1 | 53.4 ± 0.8 | -30.8 ± 0.7 |  |


Start: C=C(CC1CO1)C(=O)Cl

| product | barrier (kcal/mol) | reaction energy (kcal/mol) | kind |
|---|---|---|---|
| C=COCC(=C)C(=O)Cl | 58.1 ± 0.6 | -3.1 ± 0.6 |  |
| ClC1=C(CC2CO2)CO1 | 61.2 ± 0.6 | 34.9 ± 0.6 | ring closure (ring of 4) |
| C=C(CCC=O)C(=O)Cl | 62.2 ± 2.1 | -22.8 ± 0.6 |  |
| C=C(CC(C)=O)C(=O)Cl | 62.5 ± 2.1 | -28.5 ± 0.6 |  |
| C=C(/C=C/CO)C(=O)Cl | 63.5 ± 0.6 | -10.7 ± 0.6 |  |
| C=C(/C=C\CO)C(=O)Cl | 63.8 ± 0.6 | -9.3 ± 0.6 |  |


Start: CC1=C([SiH3])P1.N=C1CC(Cl)C1

| product | barrier (kcal/mol) | reaction energy (kcal/mol) | kind |
|---|---|---|---|
| C=C1P[C@]1([SiH3])[C@@]1(N)C[C@@H](Cl)C1 | 33.8 ± 0.8 | -22.7 ± 0.8 | addition |
| C=C1P[C@]1([SiH3])N[C@@H]1C[C@@H](Cl)C1 | 40.9 ± 0.8 | -11.6 ± 0.8 | addition |
| CC1=C([SiH3])[PH]12CC(Cl)CC2=N | 49.9 ± 0.8 | -1.7 ± 0.8 |  |


Start: CN1[SiH2]C1=O.FCC1(S)CC1

| product | barrier (kcal/mol) | reaction energy (kcal/mol) | kind |
|---|---|---|---|
| CN(SC1(CF)CC1)C(O)=[SiH2] | 56.0 ± 0.8 | 17.9 ± 0.8 |  |